Lowest calculated barriers found (electronic energies, gas phase; reactants and products apart)

**CCCCC(F)=C=S**

| product | reaction energy (kcal/mol) | barrier (kcal/mol) | kind |
|---|---|---|---|
| FC1=C(S)CCCC1 | -33.0 ± 0.6 | 46.3 ± 0.6 |  |
| CC1CCC(F)=C1S | -28.6 ± 0.6 | 46.5 ± 0.6 |  |
| C=CCC.FC#CS | 50.1 ± 0.6 | 66.7 ± 0.6 |  |
| CCCC=C=C=S.F | 12.3 ± 0.6 | 71.3 ± 0.6 | loss of hydrogen fluoride |

* * *

**C=CC(=S)OC(N)=O**

| product | reaction energy (kcal/mol) | barrier (kcal/mol) | kind |
|---|---|---|---|
| C=CC(=O)S.N=C=O | 7.2 ± 0.6 | 23.0 ± 0.6 | loss of isocyanic acid |
| NC(=O)OCC=C=S | 4.6 ± 0.6 | 31.2 ± 0.6 | [3,3] sigmatropic shift |
| NCC=C=S.O=C=O | 5.2 ± 0.6 | 43.7 ± 0.6 | loss of carbon dioxide |
| C=C=C=S.NC(=O)O | 29.6 ± 0.6 | 49.9 ± 0.6 |  |
| C=CC(=S)OC(=N)O | 14.9 ± 0.6 | 52.5 ± 0.6 | [1,3] hydrogen shift |
| CC1OC(=N)OC1=S | 1.9 ± 0.6 | 66.3 ± 0.6 |  |

* * *

**C#C/C=C(/Br)C(=N)CC(=C)N**

| product | reaction energy (kcal/mol) | barrier (kcal/mol) | kind |
|---|---|---|---|
| C#C[C@@H]1[C@@]2(N)CC(=N)[C@]1(Br)C2 | -6.8 ± 0.8 | 41.0 ± 2.2 |  |
| C#CC1CC(=[NH2+])CC([NH-])=C1Br | 30.4 ± 0.8 | 41.6 ± 2.1 | ring closure (ring of 6) |

* * *

**C=CC(=O)PF.S=CCN1CC1**

| product | reaction energy (kcal/mol) | barrier (kcal/mol) | kind |
|---|---|---|---|
| FPC1=CCSC(CN2CC2)O1 | -28.6 ± 0.8 | 6.7 ± 0.8 | [4+2] cycloaddition |
| CC(S/C=C/N1CC1)C(=O)PF | -29.6 ± 0.8 | 14.7 ± 0.8 | addition |
| FPC1=CCC(CN2CC2)SO1 | -19.2 ± 0.8 | 17.8 ± 0.8 | [4+2] cycloaddition |
| C=CC(O)(PF)S/C=C/N1CC1 | -15.9 ± 0.8 | 19.0 ± 0.8 | addition |